Calculated reactions, lowest barriers found (gas phase, electronic energies; products apart; closed-shell steps only)

C/N=C(\C)B(O)O

| product | barrier (kcal/mol) | reaction energy (kcal/mol) | kind |
|---|---|---|---|
| C/N=C\CB(O)O | 71.3 ± 0.6 | 4.2 ± 0.5 |  |
| C.C[N+]#CB([O-])O | 75.5 ± 0.5 | 38.3 ± 0.5 | loss of methane |

CSC1(S)CC1=O

| product | barrier (kcal/mol) | reaction energy (kcal/mol) | kind |
|---|---|---|---|
| C=C(O)C(=S)SC | 14.8 ± 0.5 | -29.5 ± 0.5 |  |
| C=C([O-])/C(S)=[S+]/C | 18.4 ± 0.5 | 12.3 ± 2.1 | ring opening |
| C=C(S)SC.[C-]#[O+] | 26.6 ± 0.5 | -20.0 ± 0.5 | retro-[2+1] cycloaddition |
| CSC1(C)SC1=O | 58.9 ± 0.5 | -23.7 ± 0.5 |  |

CCOCB(C)N

| product | barrier (kcal/mol) | reaction energy (kcal/mol) | kind |
|---|---|---|---|
| C=C.CB(N)CO | 71.2 ± 0.5 | 21.0 ± 0.5 | loss of ethylene |
| COCCB(C)N | 80.9 ± 0.5 | 2.0 ± 0.5 |  |

C/N=C(\C)N

| product | barrier (kcal/mol) | reaction energy (kcal/mol) | kind |
|---|---|---|---|
| CNC(C)=N | 43.8 ± 0.3 | -2.3 ± 0.3 | [1,3] hydrogen shift |
| C.CN=C=N | 94.9 ± 0.4 | 19.2 ± 0.3 | loss of methane |

CCC(=O)C#[PH2]

| product | barrier (kcal/mol) | reaction energy (kcal/mol) | kind |
|---|---|---|---|
| CCC(=O)C=P | 18.2 ± 0.4 | -51.0 ± 0.4 | [1,2] hydrogen shift |
| O=C1CCC1P | 18.2 ± 0.4 | -47.1 ± 0.4 |  |
| CCC(O)=C=P | 21.7 ± 0.5 | -32.4 ± 0.4 | [1,4] hydrogen shift |

C/N=C(\CN)CF

| product | barrier (kcal/mol) | reaction energy (kcal/mol) | kind |
|---|---|---|---|
| C=NC(=C)CN.F | 48.3 ± 0.5 | 9.3 ± 0.5 | loss of hydrogen fluoride |
| CN/C(=C/F)CN | 62.4 ± 0.5 | 0.8 ± 0.5 | [1,3] hydrogen shift |
| CNC1(CF)CN1 | 68.6 ± 0.5 | 11.8 ± 0.5 |  |
| CN/C(=C/N)CF | 71.1 ± 0.5 | 0.1 ± 0.5 |  |
| CN1[C@@H](CN)[C@H]1F | 82.8 ± 2.1 | 10.9 ± 0.5 |  |